Isomers by computed energy, kJ/mol (gas phase, electronic energies; best shapes found)

CC1(CC(=O)F)CC1 < C=C(C)CC(=O)CF ≈ C=C(CC)C(=O)CF < CC1(C(=O)CF)CC1
0, 49 ± 2, 49 ± 2, 71 ± 2

CNc1ncoc1Br < C/N=C1\N=COC1Br < C#[N+]/C(NC)=C(\[O-])Br < C[N-]c1[nH+]coc1Br
0, 1 ± 2, 166 ± 2, 168 ± 2

C=CC(C)(CC)/N=N/C < C=CC(C)(CC)NN=C < C=NN1[C@@H](C)[C@@]1(C)CC < C=NN1[C@@H](C)[C@]1(C)CC
0, 4 ± 3, 33 ± 3, 40 ± 3

O=C1C(=C=S)CC1O < O=C1CC(=C=S)C1O < O=C(C=[OH+])CC#C[S-]
0, 24 ± 2, 170 ± 9

OC1CNCC1=C=S < CNCC(=C=S)C=O < O=CCNCC=C=S < O=CCNCC#CS < SC1=C2CNCC2O1 < OC1=C([C-]=S)C[NH2+]C1
0, 15 ± 2, 39 ± 2, 97 ± 2, 112 ± 2, 245 ± 9

CO/C(=C/CO)C(=O)Br < CO/C(=C\CO)C(=O)Br < COC1=C(Br)OC1CO
0, 1 ± 3, 139 ± 3